Loss of ethane, calculated (gas phase, no zero-point energy; products apart; closed-shell steps only)

(reaction energy, barrier; kcal/mol)
- CCC(=O)C1=C(Cl)C1 → CC.O=C=C1C=C1Cl: 48.3 ± 0.6, 85.4 ± 2.1
- CCN/N=C(/CC)CCl → CC.CC/C(=C/Cl)N=N: 25.1 ± 0.6, 83.5 ± 0.7
- CCC(=O)PCCCO → CC.O=C=PCCCO: 16.8 ± 0.6, 75.9 ± 0.6
- CC[C@](C)(N)C[C@@H](C)Cl → CC.CC(=N)CC(C)Cl: 13.4 ± 0.6, 100.5 ± 0.6